Loss of methane, calculated barrier and reaction energy (gas phase, electronic energies; products apart; closed-shell steps only)

barrier, reaction energy in kcal/mol
CC(O)(O)C1(Cl)CC1 → C.O=C(O)C1(Cl)CC1: 79.7 ± 0.6, -1.6 ± 0.6
CCC(C(C)C)P(CO)OC → C.C/C=C(\CC)P(CO)OC: 96.4 ± 2.2, 16.3 ± 0.8
C=NC(C)(C)N(C)C → C.[CH]/N=C(\C)N(C)C: 73.1 ± 0.6, 42.5 ± 0.6
CC(O)/N=C(\O)CN → C.NCC(=O)/N=C\O: 62.2 ± 0.6, 1.1 ± 0.6
C[Si]1([SiH3])C=CCS1 → C.[SiH2]=[Si]1C=CCS1: 79.4 ± 0.5, 42.5 ± 0.5
C/C(O)=C\F → C.O=C=CF: 94.0 ± 0.4, 27.7 ± 0.4